Calculated reaction path (electronic energies, gas phase; from a machine-learned potential, ±0.6 kcal/mol)

CC/C(N)=N\CCF → CCC(=N)NCCF ([1,3] hydrogen shift)

Start (Å)
C -1.83 1.38 -0.31
C -0.33 1.25 -0.55
C 0.36 0.64 0.65
N 0.79 1.58 1.58
N 0.50 -0.59 0.93
C -0.02 -1.60 0.04
C 1.14 -2.38 -0.53
F 0.67 -3.42 -1.31
H -2.28 0.41 -0.14
H -2.02 2.00 0.57
H -2.32 1.85 -1.16
H 0.10 2.23 -0.74
H -0.14 0.64 -1.43
H 1.35 1.19 2.32
H 1.11 2.45 1.22
H -0.63 -1.22 -0.78
H -0.65 -2.29 0.61
H 1.75 -2.80 0.27
H 1.76 -1.74 -1.16

Saddle point (Å), 44.4 kcal/mol above the start
C -1.92 1.81 -0.30
C -0.51 1.30 -0.63
C 0.17 0.72 0.56
N 0.42 1.34 1.71
N 0.65 -0.50 0.72
C 0.25 -1.69 0.00
C 1.48 -2.43 -0.45
F 1.11 -3.62 -1.06
H -2.55 0.99 0.06
H -1.88 2.57 0.47
H -2.39 2.23 -1.19
H 0.10 2.13 -1.00
H -0.55 0.56 -1.43
H 0.94 0.11 1.88
H 0.53 2.34 1.74
H -0.36 -1.44 -0.87
H -0.35 -2.34 0.64
H 2.12 -2.67 0.40
H 2.05 -1.84 -1.17

Product (Å), 1.2 kcal/mol from the start
C -1.78 1.40 -0.39
C -0.27 1.25 -0.57
C 0.40 0.82 0.70
N 1.12 1.56 1.45
N 0.12 -0.47 1.14
C -0.08 -1.58 0.24
C 1.20 -2.00 -0.46
F 0.93 -3.06 -1.31
H -2.24 0.46 -0.11
H -2.00 2.13 0.39
H -2.25 1.74 -1.32
H 0.16 2.20 -0.87
H -0.06 0.54 -1.38
H 0.63 -0.68 1.99
H 1.18 2.50 1.07
H -0.83 -1.32 -0.51
H -0.48 -2.42 0.81
H 1.95 -2.32 0.26
H 1.61 -1.18 -1.05

Changing bonds at start, saddle and product (Å; atoms numbered as listed): N4-H14 1.01, 1.35, 2.36; N5-H14 2.41, 1.35, 1.01